Computed reactions and barriers (gas phase, electronic energies; reactants and products apart; closed-shell steps only; from a machine-learned potential, ±0.6 kcal/mol)

reactant: NC/[N:3]=C/N=[CH2:2].N[C@@H]1[C@H](O)C[CH2:1]1
product: NC[NH:3]/C=N\[CH2:2][C@H:1]1C[C@@H](O)[C@H]1N
bonds: broken C1–H4; formed C1–C2, H4–N3
barrier: 41 kcal/mol
reaction energy: -29 kcal/mol

reactant: C[C:2](C=[CH2:1])(CO)[CH2:3][NH2:4]
product: C/[C:2](=C/[CH3:1])CO.[CH2:3]=[NH:4]
bonds: broken C2–C3, N4–H5; formed C1–H5
barrier: 52 kcal/mol
reaction energy: 21 kcal/mol

reactant: CC(CO)(C[NH2:3])[CH:2]=[CH2:1]
product: CC1(CO)C[NH:3][CH2:1][CH2:2]1
bonds: broken N3–H4; formed C1–N3, C2–H4
barrier: 63 kcal/mol
reaction energy: -14 kcal/mol

reactant: CC(CN)(C[OH:3])[CH:2]=[CH2:1]
product: CC1(CN)C[O:3][CH2:1][CH2:2]1
bonds: broken O3–H4; formed C1–O3, C2–H4
barrier: 75 kcal/mol
reaction energy: -10 kcal/mol

reactant: C=C[C:1](C)(CN)[CH2:2][OH:3]
product: C=C[CH:1](C)CN.[CH2:2]=[O:3]
bonds: broken C1–C2, O3–H4; formed C1–H4
barrier: 91 kcal/mol
reaction energy: 19 kcal/mol

reactant: C=C[C:1](C)(CO)[CH2:2][NH2:3]
product: C=C[CH:1](C)CO.[CH2:2]=[NH:3]
bonds: broken C1–C2, N3–H4; formed C1–H4
barrier: 100 kcal/mol
reaction energy: 22 kcal/mol

reactant: C[CH:3](C#[C:4]N=N)[CH2:2][CH3:1]
product: C[CH:3]=C=[CH:4]N=N.[CH2:1]=[CH2:2]
bonds: broken C1–H5, C2–C3; formed C4–H5
barrier: 60 kcal/mol
reaction energy: 19 kcal/mol

reactant: CCC(C)C#[C:1][N:2]=[NH:3]
product: CCC(C)C#[CH:1].[N:2]#[N:3]
bonds: broken C1–N2, N3–H4; formed C1–H4
barrier: 62 kcal/mol
reaction energy: -59 kcal/mol

reactant: CC([CH2:1]C)[C:2]#CN=[NH:3]
product: C[C@H]1[C@@H:1](C)[C:2]1=C=N[NH2:3]
bonds: broken C1–H4; formed C1–C2, N3–H4
barrier: 67 kcal/mol
reaction energy: 4 kcal/mol

reactant: CCC([CH3:1])[C:2]#CN=[NH:3]
product: CCC1[CH2:1][C:2]1=C=N[NH2:3]
bonds: broken C1–H4; formed C1–C2, N3–H4
barrier: 68 kcal/mol
reaction energy: 5 kcal/mol